Computed reactions, easiest found (gas phase, electronic energies; products apart; ±0.03 eV)

reactant: CC=C=C(CCBr)C(C)(C)O
product: CC(C)=O.CCC#CCCBr
barrier: 1.96 eV
reaction energy: 0.55 eV

reactant: CC=C=C(CCBr)C(C)(C)O
product: C=CBr.CCC#CC(C)(C)O
barrier: 2.66 eV
reaction energy: 1.31 eV

reactant: CC=C=C(CCBr)C(C)(C)O
product: CC#CC(CCBr)=C(C)C.O
barrier: 3.18 eV
reaction energy: 0.44 eV

reactant: CC=C=C(CCBr)C(C)(C)O
product: C/C=C(C)/C(CCBr)=C(\C)O
barrier: 3.71 eV
reaction energy: -0.55 eV

reactant: CC=C=C(CCBr)C(C)(C)O
product: C.CC=C=C(CCBr)C(C)=O
barrier: 3.75 eV
reaction energy: 0.17 eV

reactant: CC=C=C(CCBr)C(C)(C)O
product: CC(C)=O.CC=C=CCCBr
barrier: 3.76 eV
reaction energy: 0.57 eV